Calculated reactions, lowest barriers found (gas phase, electronic energies; reactants and products apart; closed-shell steps only; from a machine-learned potential)

Start: C=CCCF.C=P
1. CPC/C=C/CF; Ea = 19.0 ± 0.5 kcal/mol; ΔE -29.8 ± 0.5 kcal/mol  (addition)
2. CPC/C=C\CF; Ea = 19.1 ± 0.5 kcal/mol; ΔE -29.3 ± 0.5 kcal/mol  (addition)
3. FC/C=C/CCP; Ea = 21.2 ± 0.5 kcal/mol; ΔE -25.1 ± 0.5 kcal/mol  (addition)
4. FC/C=C\CCP; Ea = 22.2 ± 0.5 kcal/mol; ΔE -23.3 ± 0.5 kcal/mol  (addition)
5. FCCC1CCP1; Ea = 29.5 ± 2.1 kcal/mol; ΔE -30.4 ± 0.5 kcal/mol  ([2+2] cycloaddition)
6. C=PC(C)CCF; Ea = 31.3 ± 0.5 kcal/mol; ΔE -27.3 ± 0.5 kcal/mol  (addition)
7. C=CCCCPF; Ea = 53.5 ± 0.5 kcal/mol; ΔE -48.4 ± 0.5 kcal/mol

---

Start: C=P.FCc1ccccc1
1. FC[C@@]12C=C[C@@H](C=C1)PC2; Ea = 18.3 ± 0.7 kcal/mol; ΔE -7.9 ± 0.7 kcal/mol  ([4+2] cycloaddition)
2. FC[C@@]12C=C[C@@H](C=C1)CP2; Ea = 19.5 ± 0.7 kcal/mol; ΔE -7.2 ± 0.7 kcal/mol  ([4+2] cycloaddition)
3. FCC1=C[C@H]2C=C[C@@H]1CP2; Ea = 19.6 ± 0.7 kcal/mol; ΔE -8.8 ± 0.7 kcal/mol  ([4+2] cycloaddition)
4. C=PC1(CF)C=CCC=C1; Ea = 46.0 ± 0.8 kcal/mol; ΔE 7.4 ± 0.7 kcal/mol  (addition)
5. C=PC1CC=CC=C1CF; Ea = 48.9 ± 0.9 kcal/mol; ΔE 5.2 ± 0.7 kcal/mol  (addition)

---

Start: C=P.FCOC(F)(F)F
1. FPCCOC(F)(F)F; Ea = 60.0 ± 0.6 kcal/mol; ΔE -47.0 ± 0.6 kcal/mol
2. FCCPOC(F)(F)F; Ea = 66.8 ± 0.6 kcal/mol; ΔE -39.4 ± 0.6 kcal/mol
3. FCPCOC(F)(F)F; Ea = 72.8 ± 0.6 kcal/mol; ΔE -18.8 ± 0.6 kcal/mol

---

Start: C=P.COC(=O)CF
1. CO/C(=C\F)OPC; Ea = 31.0 ± 0.6 kcal/mol; ΔE -4.8 ± 0.6 kcal/mol  (addition)
2. COPCC(=O)CF; Ea = 36.6 ± 0.6 kcal/mol; ΔE -23.0 ± 0.6 kcal/mol
3. C=POC(CF)OC; Ea = 45.5 ± 0.6 kcal/mol; ΔE -13.0 ± 0.6 kcal/mol  (addition)
4. CO/C(=C/F)OCP; Ea = 46.6 ± 0.6 kcal/mol; ΔE 16.6 ± 0.6 kcal/mol  (addition)
5. COCPC(=O)CF; Ea = 47.9 ± 0.6 kcal/mol; ΔE -2.4 ± 0.6 kcal/mol
6. CCPOC(=O)CF; Ea = 63.4 ± 0.6 kcal/mol; ΔE -42.3 ± 0.6 kcal/mol

---

Start: C=P.FCS
1. CPSCF; Ea = 30.6 ± 0.4 kcal/mol; ΔE -39.8 ± 0.3 kcal/mol  (addition)
2. FCSCP; Ea = 38.5 ± 0.3 kcal/mol; ΔE -23.3 ± 0.3 kcal/mol  (addition)
3. FPCCS; Ea = 45.5 ± 2.0 kcal/mol; ΔE -49.8 ± 0.3 kcal/mol
4. C=PSCF.[H][H]; Ea = 52.2 ± 0.4 kcal/mol; ΔE -3.9 ± 0.4 kcal/mol
5. FCPCS; Ea = 62.9 ± 0.4 kcal/mol; ΔE -25.1 ± 0.3 kcal/mol

---

Start: C=CCF.C=P
1. CPC/C=C\F; Ea = 19.3 ± 0.4 kcal/mol; ΔE -31.5 ± 0.4 kcal/mol  (addition)
2. F/C=C/CCP; Ea = 22.1 ± 0.4 kcal/mol; ΔE -25.8 ± 0.4 kcal/mol  (addition)
3. C=PCCCF; Ea = 25.3 ± 0.4 kcal/mol; ΔE -29.0 ± 0.4 kcal/mol  (addition)
4. FCC1CPC1; Ea = 30.8 ± 2.0 kcal/mol; ΔE -32.8 ± 0.4 kcal/mol  ([2+2] cycloaddition)
5. FCC1CCP1; Ea = 45.3 ± 0.5 kcal/mol; ΔE -31.9 ± 0.4 kcal/mol  ([2+2] cycloaddition)
6. C=CCCPF; Ea = 45.8 ± 2.0 kcal/mol; ΔE -49.7 ± 0.4 kcal/mol